Calculated start, saddle point and product (electronic energies, gas phase; ±0.7 kcal/mol)

CC1=CNC1 → C=C(C)C=N (ring opening)

12
reactant, positions in Å
C -0.1 -1.6 -0.7
C -0.1 -0.2 -0.1
C -1.1 0.7 0.2
N -0.2 1.6 1.0
C 0.9 0.6 0.6
H -1.2 -1.8 -1.0
H 0.5 -1.6 -1.6
H 0.2 -2.3 -0.0
H -2.1 0.9 0.1
H -0.1 2.5 0.6
H 1.4 0.2 1.4
H 1.7 1.1 -0.1

12
transition state, 30.3 kcal/mol above the reactant
C -0.2 -1.6 -0.6
C -0.0 -0.2 -0.1
C -0.9 0.8 0.1
N -0.4 1.6 1.0
C 1.1 0.4 0.4
H -1.2 -1.9 -0.7
H 0.4 -1.8 -1.5
H 0.2 -2.3 0.2
H -1.9 1.0 -0.4
H -0.6 2.6 0.8
H 1.9 -0.1 1.0
H 1.5 1.3 -0.1

12
product, -18.5 kcal/mol relative to the reactant
C -0.2 -1.4 -0.6
C 0.2 -0.1 0.1
C -0.7 1.0 -0.1
N -0.5 2.2 0.3
C 1.3 -0.0 0.8
H -1.2 -1.8 -0.2
H -0.3 -1.3 -1.6
H 0.5 -2.2 -0.4
H -1.7 0.7 -0.6
H -1.2 2.8 0.1
H 2.0 -0.8 1.0
H 1.5 0.9 1.3

Bond lengths, start to saddle to product (Å; atoms in order): N4–C5 1.50, 2.02, 2.85


CC(C)(C)N=C=COC1CC1 → C=C(C)C.N#CCOC1CC1

26
reactant, positions in Å
C 2.0 0.5 -2.5
C 0.9 0.2 -1.5
C 0.3 -1.2 -1.8
C -0.2 1.2 -1.6
N 1.5 0.1 -0.2
C 1.0 0.7 0.8
C 0.7 1.3 1.9
O -0.3 0.8 2.8
C -0.6 -0.5 2.5
C -2.0 -0.9 3.1
C -1.8 -0.7 1.6
H 2.8 -0.3 -2.4
H 2.5 1.4 -2.3
H 1.7 0.5 -3.5
H -0.5 -1.4 -1.2
H -0.1 -1.3 -2.9
H 1.1 -2.0 -1.7
H -1.0 1.0 -0.9
H 0.2 2.2 -1.4
H -0.6 1.3 -2.6
H 1.0 2.2 2.1
H 0.2 -1.2 2.5
H -2.5 -0.1 3.6
H -2.1 -1.9 3.5
H -1.8 -1.6 1.0
H -2.2 0.1 1.2

26
transition state, 36.4 kcal/mol above the reactant
C 2.0 0.8 -2.4
C 0.7 0.4 -1.7
C 0.1 -0.9 -2.0
C -0.1 1.4 -1.1
N 1.9 -0.3 0.0
C 1.4 0.2 1.0
C 0.5 1.1 1.6
O -0.5 0.6 2.5
C -0.7 -0.7 2.3
C -2.1 -1.2 2.7
C -1.7 -1.2 1.3
H 2.7 0.0 -2.4
H 2.4 1.7 -1.9
H 1.7 1.1 -3.4
H -0.7 -1.2 -1.4
H -0.3 -0.8 -3.1
H 0.9 -1.7 -2.0
H 0.0 1.4 0.2
H 0.2 2.5 -1.3
H -1.2 1.2 -1.2
H 0.9 2.0 1.9
H 0.1 -1.4 2.6
H -2.8 -0.4 3.0
H -2.2 -2.1 3.3
H -1.5 -2.2 0.8
H -2.1 -0.5 0.6

26
product, -10.3 kcal/mol relative to the reactant
C 1.9 0.6 -2.6
C 0.5 0.3 -2.1
C 0.3 -1.2 -1.9
C -0.4 1.2 -1.8
N 2.6 -0.3 0.8
C 1.8 0.4 1.2
C 0.6 1.2 1.7
O -0.1 0.5 2.7
C -0.8 -0.7 2.1
C -2.0 -1.0 2.8
C -2.0 -0.5 1.4
H 2.7 0.2 -1.9
H 2.0 1.7 -2.7
H 2.1 0.2 -3.6
H -0.7 -1.4 -1.6
H 0.4 -1.7 -2.9
H 1.0 -1.6 -1.2
H 0.0 1.4 0.8
H -0.2 2.3 -2.0
H -1.4 0.9 -1.5
H 1.0 2.1 2.2
H -0.1 -1.5 1.8
H -2.4 -0.4 3.5
H -2.3 -2.1 2.9
H -2.2 -1.1 0.5
H -2.4 0.6 1.3

Changing bonds at start, saddle and product (Å; atoms numbered as listed): C2–N5 1.48, 2.21, 3.59; C4–H18 1.09, 1.27, 2.71; C7–H18 3.28, 1.55, 1.09


C[C@@H]1S[C@]2(CF)[C@H]1[C@@H]2Cl → C/C=C/C(Cl)C(=S)CF

17
reactant, positions in Å
C -0.7 2.2 0.9
C -0.8 0.7 0.9
S 0.7 -0.2 1.6
C 0.6 -0.8 -0.1
C 1.8 -1.0 -1.0
F 1.4 -1.4 -2.3
C -0.7 -1.5 -0.4
Cl -1.6 -2.4 0.8
C -0.7 -0.0 -0.4
H -0.6 2.6 1.9
H -1.5 2.6 0.4
H 0.2 2.4 0.3
H -1.7 0.4 1.5
H 2.4 -0.1 -1.0
H 2.4 -1.9 -0.6
H -0.8 -2.0 -1.4
H -0.9 0.5 -1.4

17
transition state, 41.0 kcal/mol above the reactant
C -0.7 2.1 0.9
C -1.0 0.7 0.8
S 1.2 -0.4 1.5
C 0.6 -0.8 -0.1
C 1.7 -1.0 -1.1
F 1.2 -1.6 -2.3
C -0.7 -1.4 -0.4
Cl -1.6 -2.3 0.9
C -0.9 0.0 -0.4
H -1.2 2.6 1.8
H -0.9 2.7 0.0
H 0.4 2.2 1.1
H -1.5 0.2 1.6
H 2.1 -0.0 -1.4
H 2.5 -1.6 -0.7
H -0.8 -1.9 -1.3
H -0.8 0.6 -1.4

17
product, -5.0 kcal/mol relative to the reactant
C -1.5 2.4 0.3
C -1.2 1.0 0.7
S 2.0 -1.8 1.6
C 1.2 -1.4 0.3
C 2.0 -1.1 -1.0
F 1.2 -1.3 -2.1
C -0.3 -1.3 0.1
Cl -1.2 -2.0 1.5
C -0.7 0.1 -0.2
H -2.6 2.6 0.4
H -1.3 2.6 -0.7
H -1.0 3.1 1.0
H -1.5 0.6 1.7
H 2.3 -0.1 -1.0
H 2.9 -1.7 -1.0
H -0.6 -2.0 -0.7
H -0.4 0.4 -1.2

Bond lengths, start to saddle to product (Å; atoms in order): C2–S3 1.85, 2.60, 4.35; C4–C9 1.53, 1.73, 2.46